Easiest reactions found, calculated (electronic energies, gas phase; products apart; closed-shell steps only; ±3 kJ/mol)

CCC1=NC(C)(C)CCC1
- C.CCC1=CCCC(C)=N1: activation energy 312 kJ/mol, ΔE 72 kJ/mol  (loss of methane)
- CC/C=C(/CC)N=C(C)C: activation energy 453 kJ/mol, ΔE 74 kJ/mol

CC[C@@]1(C)[C@H](C)O[C@@H]1C
- C/C=C(\C)CC.CC=O: activation energy 262 kJ/mol, ΔE 36 kJ/mol  (retro-[2+2] cycloaddition)